Computed activation energies (electronic energies, gas phase; relative to separate molecules; closed-shell steps only; from a machine-learned potential)

reactant: C=CO.COC(=O)/C=C/CC(=O)O
product: COC(=O)C(CC=O)CCC(=O)O
barrier: 131 ± 2 kJ/mol

reactant: C#C/C=C/C(=O)OC.C=CO
product: C#CC(CC(=O)OC)OC=C
barrier: 219 ± 2 kJ/mol

reactant: C=CO.COC(=O)/C=C/CCl
product: COC(=O)C(CC=O)CCCl
barrier: 124 ± 3 kJ/mol

reactant: C=CO.COC(=O)/C=C/CCl
product: C=COC(O)(/C=C/CCl)OC
barrier: 156 ± 3 kJ/mol

reactant: C=CO.COC(=O)/C=C/CCl
product: COC(=O)[C@H](/C=C/Cl)[C@@H](C)O
barrier: 157 ± 3 kJ/mol

reactant: C=CO.COC(=O)/C=C/CCl
product: COC(=O)C(/C=C\Cl)CCO
barrier: 169 ± 3 kJ/mol

reactant: C=CO.COC(=O)/C=C/CCl
product: C=COC(CCCl)C(=O)OC
barrier: 244 ± 3 kJ/mol

reactant: C=CO.COC(=O)/C=C/CCl
product: COC(/C=C/CCl)OCC=O
barrier: 282 ± 3 kJ/mol

reactant: C=CO.COC(=O)/C=C/C(F)(F)F
product: COC(=O)CC(CC=O)C(F)(F)F
barrier: 91 ± 4 kJ/mol

reactant: C=CO.COC(=O)/C=C/C(F)(F)F
product: COC(=O)C(CC=O)CC(F)(F)F
barrier: 104 ± 4 kJ/mol

reactant: C=CO.COC(=O)/C=C/C(F)(F)F
product: C=COC(/C=C(\O)OC)C(F)(F)F
barrier: 130 ± 4 kJ/mol

reactant: C=CO.COC(=O)/C=C/C(F)(F)F
product: CO/C(O)=C/C(/C=C\O)C(F)(F)F
barrier: 173 ± 4 kJ/mol

reactant: C=CO.COC(=O)/C=C\CO
product: COC(=O)CC(CO)CC=O
barrier: 103 ± 2 kJ/mol

reactant: C=CO.COC(=O)/C=C\CO
product: COC(O)(/C=C\CO)CC=O
barrier: 113 ± 2 kJ/mol

reactant: C=CO.COC(=O)/C=C\CO
product: COC(=O)C(CC=O)CCO
barrier: 122 ± 2 kJ/mol

reactant: C=CO.COC(=O)/C=C\CO
product: COC(=O)[C@H](/C=C/O)[C@H](C)O
barrier: 139 ± 2 kJ/mol

reactant: C=CO.COC(=O)/C=C\CO
product: COC1=C[C@H](CO)[C@@H](O)CO1
barrier: 160 ± 2 kJ/mol

reactant: C=CO.COC(=O)/C=C\CO
product: C=COC(O)(/C=C\CO)OC
barrier: 162 ± 2 kJ/mol

reactant: C=CO.COC(=O)/C=C\CO
product: COC(=O)/C=C\COC(C)O
barrier: 166 ± 2 kJ/mol

reactant: C=CO.COC(=O)/C=C\CCl
product: COC(=O)CC(CCl)CC=O
barrier: 101 ± 3 kJ/mol

reactant: C=CO.COC(=O)/C=C\CCl
product: COC(=O)C(CC=O)CCCl
barrier: 115 ± 3 kJ/mol

reactant: C=CO.COC(=O)/C=C/NC(C)=O
product: COC(=O)[C@H](/C=N/C(C)=O)[C@@H](C)O
barrier: 121 ± 4 kJ/mol

reactant: COC(=O)/C=C/N(C)C.O
product: COC(=O)CC(O)N(C)C
barrier: 175 ± 3 kJ/mol

reactant: COC(=O)/C=C/N(C)C.O
product: COC(O)(O)/C=C/N(C)C
barrier: 190 ± 3 kJ/mol

reactant: COC(=O)/C=C/N(C)C.O
product: CN(C)/C=C/C(=O)O.CO
barrier: 211 ± 3 kJ/mol

reactant: COC(=O)/C=C/N(C)C.O
product: CO/C(O)=C\C(O)N(C)C
barrier: 249 ± 3 kJ/mol

reactant: COC(=O)/C=C/N(C)C.O
product: COC(=O)C(O)CN(C)C
barrier: 317 ± 3 kJ/mol

reactant: COC(=O)/C=C\NC(C)=O.O
product: COC(O)(O)C/C=N/C(C)=O
barrier: 277 ± 3 kJ/mol

reactant: COC(=O)/C=C\NC(C)=O.O
product: COC(=O)C(O)CNC(C)=O
barrier: 310 ± 3 kJ/mol

reactant: COC(=O)/C=C\NC(C)=O.O
product: CC(=O)N/C=C\O.COC=O
barrier: 448 ± 3 kJ/mol

reactant: COC(=O)/C=C/CN.O
product: COC(=O)CC(O)CN
barrier: 201 ± 3 kJ/mol

reactant: COC(=O)/C=C/CN.O
product: CO.NC/C=C/C(=O)O
barrier: 207 ± 3 kJ/mol

reactant: COC(=O)/C=C/CN.O
product: COC(=O)C(O)CCN
barrier: 269 ± 3 kJ/mol

reactant: COC(=O)/C=C/C1CCC1.O
product: COC(=O)CC(O)C1CCC1
barrier: 205 ± 2 kJ/mol

reactant: COC(=O)/C=C/C1CCC1.O
product: CO.O=C(O)/C=C/C1CCC1
barrier: 215 ± 2 kJ/mol

reactant: C/C=C/C(=O)OC.O
product: C/C=C/C(O)(O)OC
barrier: 181 ± 1 kJ/mol

reactant: C/C=C/C(=O)OC.O
product: COC(=O)CC(C)O
barrier: 207 ± 1 kJ/mol

reactant: C/C=C/C(=O)OC.O
product: C/C=C/C(=O)O.CO
barrier: 208 ± 1 kJ/mol

reactant: C/C=C/C(=O)OC.O
product: CCC(O)C(=O)OC
barrier: 271 ± 1 kJ/mol